Calculated reactions, lowest barriers found (electronic energies, gas phase; reactants and products apart; closed-shell steps only)

C=NCCS.O=CC/C=C\O

| product | barrier (kJ/mol) | reaction energy (kJ/mol) | kind |
|---|---|---|---|
| O=CCC(CO)C/N=C/CS | 144 ± 3 | -96 ± 3 | addition |

* * *

CCNOC(C)(S)CSF

| product | barrier (kJ/mol) | reaction energy (kJ/mol) | kind |
|---|---|---|---|
| CC(=S)CSF.CCNO | 171 ± 3 | 72 ± 3 |  |
| CCNOC(C)=S.[CH2-][SH+]F | 216 ± 3 | 152 ± 3 |  |
| CCNOC(C)(S)C=S.F | 228 ± 3 | 8 ± 3 | loss of hydrogen fluoride |
| CC(O)(S)CSF.CC=N | 239 ± 3 | -90 ± 3 |  |

* * *

C1=CCCCC=1

| product | barrier (kJ/mol) | reaction energy (kJ/mol) | kind |
|---|---|---|---|
| C#CC=C.C=C | 196 ± 1 | 76 ± 1 | retro-[4+2] cycloaddition |
| C1=C2CC2CC1 | 253 ± 1 | 31 ± 1 |  |
| C1#CCCC=C1.[H][H] | 336 ± 1 | 199 ± 1 | loss of hydrogen |

* * *

CSP1CC[S+]1[B-]1(CO)CC1=N

| product | barrier (kJ/mol) | reaction energy (kJ/mol) | kind |
|---|---|---|---|
| CSP1CCSB(CO)C(=N)C1 | 133 ± 4 | -211 ± 4 |  |